Calculated reaction energies (gas phase, no zero-point energy; products apart; closed-shell steps only; machine-learned potential, ±0.7 kcal/mol)

C[C@@H]1BN[C@@H](S)ON1C
* CC(BNC=S)N(C)O, reaction energy 5.5 kcal/mol
* CC(BNC=O)N(C)S, reaction energy -22.2 kcal/mol
* C=N[C@H](C)BN[C@H](O)S, reaction energy -23.9 kcal/mol
* C/N=C(\C)BNC(O)S, reaction energy -26.5 kcal/mol
CCOC1=CSN2CC12C
* CCOC1=C(C)CN=[S+][CH-]1, reaction energy 4.3 kcal/mol  (ring opening)
* C=N/C(C)=C(\C=S)OCC, reaction energy -2.0 kcal/mol
* C=C.CC12CN1SCC2=O, reaction energy 8.8 kcal/mol  (loss of ethylene)
* CCO[C@@H](C=S)[C@@]1(C)C=N1, reaction energy 22.4 kcal/mol